Substituent effects on [R]C#C with 2-methoxybutadiene ([4+2] cycloaddition), calculated (electronic energies, gas phase; relative to separate molecules; lowest routes found)

R = methyl: C#CC.C=CC(=C)OC → COC1=CCC(C)=CC1

| R | barrier (eV) | reaction energy (eV) |
|---|---|---|
| carbamoyl | 0.92 ± 0.03 | -2.81 ± 0.03 |
| fluoromethyl | 1.04 ± 0.03 | -2.73 ± 0.03 |
| trifluoromethoxy | 1.09 ± 0.04 | -3.25 ± 0.04 |
| carboxymethyl | 1.14 ± 0.02 | -2.67 ± 0.02 |
| methyl | 1.24 ± 0.02 | -2.54 ± 0.02 |